Loss of hydrogen sulfide, calculated reaction energy (electronic energies, gas phase; products apart; closed-shell steps only; machine-learned potential)

(reaction energy; kcal/mol)
CC(C)C#CC(C)(S)Cl | CC(C)=C=C=C(C)Cl.S | 21.0 ± 0.7
CC(C)(Cl)CC(S)CN | CC(C)(Cl)C/C=C/N.S | 14.8 ± 0.6
C=C[C@](C)(S)[C@@](C)(O)OC | C=CC(=C)C(C)(O)OC.S | 20.8 ± 0.7
C=CNC(O)(S)OCCl | C=CNC(=O)OCCl.S | -14.3 ± 0.6
SSCCl | S.S=CCl | 22.4 ± 0.3
C[C@H]1CCCN(S)[C@@H]1C | C[C@H]1CCC=N[C@@H]1C.S | 4.8 ± 0.6